Reactions found by calculation (gas phase, electronic energies; products apart)

CC=[C:1]=C=[C:2](S)[O:3]C#[C:4]OC → C/C=[C:1](\C#[C:2]S)[C:4](=C=[O:3])OC ([3,3] sigmatropic shift): broken C2–O3; formed C1–C4; barrier 13.6 ± 0.8 kcal/mol; energy change -55.8 ± 0.8 kcal/mol

CC=C=C=[C:1]([SH:2])[O:3]C#[C:4]OC → CC=C=C=[C:1]=[S:2].CO[CH:4]=C=[O:3] (fragmentation): broken C1–O3, S2–H5; formed C4–H5; barrier 23.4 ± 0.8 kcal/mol; energy change -22.5 ± 0.8 kcal/mol

CC=C=C=C(O[C:2]#COC)[SH:1] → CC=C=C=C1O[CH:2]([C]OC)[S:1]1 (rearrangement): broken S1–H3; formed S1–C2, C2–H3; barrier 30.5 ± 2.2 kcal/mol; energy change 8.2 ± 0.8 kcal/mol

CC=C=[C:1]=C(OC#COC)[SH:2] → CC=C=[CH:1]C(OC#COC)=[S:2] ([1,3] hydrogen shift): broken S2–H3; formed C1–H3; barrier 40.3 ± 0.8 kcal/mol; energy change -22.7 ± 0.8 kcal/mol

CC=C=C=[C:1]([SH:2])[O:3]C#COC → CC=C=C=[C:1]=[S:2].COC#C[OH:3] (fragmentation): broken C1–O3, S2–H4; formed O3–H4; barrier 43.5 ± 0.8 kcal/mol; energy change 7.0 ± 0.8 kcal/mol